Calculated reactions, lowest barriers found (gas phase, no zero-point energy; reactants and products apart; closed-shell steps only; machine-learned potential)

From N#CC1(C(=O)O)CC1=O
1. N#CC1=C(O)OC(=O)C1; energy change -118 ± 3 kJ/mol; barrier 39 ± 3 kJ/mol
2. N#CC(C=C=O)=C(O)O; energy change -17 ± 3 kJ/mol; barrier 82 ± 3 kJ/mol
3. N#C/C(=C\C=O)C(=O)O; energy change -83 ± 3 kJ/mol; barrier 170 ± 3 kJ/mol
4. N#C/C(=C/C=O)C(=O)O; energy change -73 ± 3 kJ/mol; barrier 175 ± 3 kJ/mol
5. N#CC1=C(O)C1.O=C=O; energy change 47 ± 3 kJ/mol; barrier 190 ± 3 kJ/mol
6. N=C=C1CC1=O.O=C=O; energy change 85 ± 3 kJ/mol; barrier 216 ± 3 kJ/mol

* * *

From C[Si](C)(C)C(O)Cc1cccs1
1. C=C1CC=CS1.C[Si](C)(C)C=O; energy change 169 ± 4 kJ/mol; barrier 239 ± 4 kJ/mol
2. C[Si](C)(C)/C=C/c1cccs1.O; energy change 27 ± 4 kJ/mol; barrier 270 ± 4 kJ/mol
3. C[Si](C)(C)[C@H]1C[C@@]2(C=CCS2)O1; energy change 112 ± 4 kJ/mol; barrier 329 ± 4 kJ/mol
4. C[Si](C)(C)[C@]1(O)C[C@@]12C=CCS2; energy change 113 ± 4 kJ/mol; barrier 341 ± 4 kJ/mol
5. C[Si](C)(C)C=O.Cc1cccs1; energy change 83 ± 4 kJ/mol; barrier 383 ± 4 kJ/mol
6. C[Si](C)(C)C(O)C=C=C/C=C\S; energy change 203 ± 4 kJ/mol; barrier 411 ± 4 kJ/mol
7. C.C[Si](C)=C(O)Cc1cccs1; energy change 209 ± 4 kJ/mol; barrier 415 ± 4 kJ/mol

* * *

From CCN[C@H](C)[C@H](F)CC
1. C/C=C/C(C)NCC.F; energy change 63 ± 3 kJ/mol; barrier 247 ± 3 kJ/mol
2. CC/N=C/C(C)CC.F; energy change 33 ± 3 kJ/mol; barrier 345 ± 3 kJ/mol
3. C=C.CCNC(C)CF; energy change 126 ± 3 kJ/mol; barrier 406 ± 9 kJ/mol
4. C.CCN/C=C(\F)CC; energy change 78 ± 3 kJ/mol; barrier 453 ± 9 kJ/mol
5. CC=N.CCC(F)CC; energy change 50 ± 3 kJ/mol; barrier 513 ± 9 kJ/mol

* * *

From CC(N)N(C)C(=O)C1CC1
1. C/N=C(\O)C1CC1.CC=N; energy change 129 ± 3 kJ/mol; barrier 213 ± 3 kJ/mol
2. C/C=C/C(=O)N(C)C(C)N; energy change -25 ± 3 kJ/mol; barrier 278 ± 9 kJ/mol
3. CC(N)N(C)C(O)=C1CC1; energy change 154 ± 3 kJ/mol; barrier 311 ± 3 kJ/mol
4. C=C(C)C(=O)N(C)C(C)N; energy change -18 ± 3 kJ/mol; barrier 330 ± 9 kJ/mol
5. C=NC(C)N.O=CC1CC1; energy change 151 ± 3 kJ/mol; barrier 382 ± 3 kJ/mol

* * *

From C=C/C=N/CP.C=CC1=P(C)=C1
1. C=C[C@H]1[C@@H]2C(=CCN1CP)P2C; energy change -92 ± 4 kJ/mol; barrier 115 ± 4 kJ/mol

* * *

From CP1C=C(Br)C1
1. C=C(Br)/C=P/C; energy change 23 ± 2 kJ/mol; barrier 115 ± 2 kJ/mol
2. C=C(Br)/C=P\C; energy change 32 ± 2 kJ/mol; barrier 147 ± 2 kJ/mol
3. CP12=C(C1)C2Br; energy change 193 ± 2 kJ/mol; barrier 252 ± 2 kJ/mol
4. Br.CP12=C=C1C2; energy change 267 ± 2 kJ/mol; barrier 274 ± 2 kJ/mol
5. BrC1=CP=C1.C; energy change 208 ± 2 kJ/mol; barrier 341 ± 2 kJ/mol

* * *

From CCC(=CC(=O)CN)CC
1. C/C=C(\C=C(/O)CN)CC; energy change 33 ± 3 kJ/mol; barrier 144 ± 3 kJ/mol

* * *

From C=C(Cl)/C(CCCO)=N\C
1. C=N/C(CCCO)=C(\C)Cl; energy change 0 ± 3 kJ/mol; barrier 157 ± 3 kJ/mol
2. C=N[C@]1(CCCO)C[C@H]1Cl; energy change 51 ± 3 kJ/mol; barrier 265 ± 3 kJ/mol
3. C#C/C(CCCO)=N\C.Cl; energy change 123 ± 3 kJ/mol; barrier 306 ± 3 kJ/mol
4. C/N=C1/CC[C@H](O)[C@@]1(C)Cl; energy change -84 ± 3 kJ/mol; barrier 383 ± 3 kJ/mol
5. C=C(Cl)/C(CC)=N\C.C=O; energy change 83 ± 3 kJ/mol; barrier 401 ± 3 kJ/mol